Isomers by computed energy, kcal/mol (electronic energies, gas phase; best shapes found; machine-learned potential, ±0.5 kcal/mol)

| isomer | energy |
|---|---|
| S=C1CSCNO1 | 0 |
| SC1=CSCNO1 | 6 |
| C=NOC(S)C=S | 18 |

| isomer | energy |
|---|---|
| CC(Cl)(CCON)C(=N)CN | 0 |
| C[C@@](Cl)(CCON)[C@@]1(N)CN1 | 12 |
| C[C@@](Cl)(CCON)[C@@]1([NH3+])[CH-]N1 | 83 |

| isomer | energy |
|---|---|
| FC1=CCNC1Cl | 0 |
| C/C=C(/F)C(=N)Cl | 4 |
| C/C=C(F)\N=C\Cl | 5 |
| C=CC(F)(Cl)C=N | 11 |
| C=C[C@@]1(F)N[C@@H]1Cl | 24 |
| C=C[C-](F)/[NH+]=C/Cl | 44 |

| isomer | energy |
|---|---|
| C=COB(C)OCC | 0 |
| CB1C[C@@H](O)[C@H](C)O1 | 9 |
| CCOB(C)CC=O | 19 |
| CCOB(C)/C=C/O | 22 |
| CCOB(C)/C=C\O | 24 |